Partners for COC(=O)/C=C\F: lowest calculated barriers found (gas phase, electronic energies; relative to separate molecules; machine-learned potential, ±0.8 kcal/mol)

barrier and reaction energy in kcal/mol
2-methoxybutadiene → COC(=O)[C@H]1CC=C(OC)C[C@H]1F   21   -48
boron trifluoride → COC(=O)[C@H](F)[C@@H](F)B(F)F   50   +25
phosphine → COC(=O)CC(F)P   50   -26
furan → COC1=C[C@H](F)[C@H]2OC=C[C@H]2O1   27   +1
cyclopentadiene → COC(=O)[C@H]1[C@@H](F)[C@H]2C=C[C@@H]1C2   16   -31